Computed reactions, easiest found (electronic energies, gas phase; products apart; closed-shell steps only; from a machine-learned potential, ±3 kJ/mol)

C=C1S[C@H](F)[C@]1(C)O

| product | barrier (kJ/mol) | reaction energy (kJ/mol) |
|---|---|---|
| F.[CH]SC(=C)C(C)=O | 242 | 239 |